[R]CC(=O)F with phosphaethene (addition): calculated barriers for 11 substituents R (gas phase, no zero-point energy; relative to separate molecules; lowest routes found; machine-learned potential)

R = 4-(trifluoromethyl)phenyl: C=P.O=C(F)Cc1ccc(C(F)(F)F)cc1 → CPO/C(F)=C/c1ccc(C(F)(F)F)cc1

| R | barrier (kcal/mol) | reaction energy (kcal/mol) |
|---|---|---|
| carboxy | 27.0 ± 0.6 | -15.0 ± 0.6 |
| 2-thienyl | 27.1 ± 0.8 | -15.5 ± 0.8 |
| methoxycarbonyl | 27.4 ± 0.7 | -14.1 ± 0.7 |
| hydroxy | 28.3 ± 0.5 | -10.4 ± 0.5 |
| 4-(trifluoromethyl)phenyl | 28.3 ± 1.1 | -14.6 ± 1.1 |
| trifluoromethyl | 28.8 ± 0.7 | -10.7 ± 0.7 |
| cyclopropyl | 28.8 ± 0.6 | -10.8 ± 0.6 |
| methoxy | 29.7 ± 0.6 | -8.4 ± 0.6 |
| H | 30.1 ± 0.4 | -8.8 ± 0.4 |
| isopropyl | 30.4 ± 0.6 | -8.9 ± 0.6 |
| 2-hydroxyethyl | 31.5 ± 0.6 | -9.8 ± 0.6 |